Easiest reactions found, calculated (electronic energies, gas phase; products apart; closed-shell steps only)

CNC(F)(CBr)C(=S)Cl

| product | barrier (kcal/mol) | reaction energy (kcal/mol) | kind |
|---|---|---|---|
| CN/C(=C\Br)C(=S)Cl.F | 42.6 ± 0.6 | 11.0 ± 0.7 | loss of hydrogen fluoride |
| C/N=C(/CBr)C(=S)Cl.F | 46.4 ± 0.6 | 10.5 ± 0.6 | loss of hydrogen fluoride |
| CN1C(=S)C1(F)CBr.Cl | 47.8 ± 0.7 | 26.4 ± 0.7 | loss of hydrogen chloride |
| C/N=C(\F)CBr.Cl.[C-]#[S+] | 48.7 ± 0.6 | 46.6 ± 0.6 |  |
| CN1CC1(F)C(=S)Br.Cl | 50.3 ± 0.7 | 31.6 ± 0.6 | loss of hydrogen chloride |

CC(C)(C)CN(C=O)CF

| product | barrier (kcal/mol) | reaction energy (kcal/mol) | kind |
|---|---|---|---|
| CC(C)(C)CNCF.[C-]#[O+] | 85.3 ± 0.7 | 13.5 ± 0.7 | loss of carbon monoxide |
| C=O.CC(C)(C)/C=N\CF | 94.5 ± 0.7 | 47.7 ± 0.7 | loss of formaldehyde |
| CC(C)(C)C.O=C=NCF | 94.8 ± 0.7 | 11.9 ± 0.7 |  |
| CCC(C)(C)N(C=O)CF | 96.3 ± 0.7 | 2.4 ± 0.7 |  |
| CC(C)(C)/C=N/CF.[CH]O | 106.5 ± 0.7 | 95.8 ± 0.7 |  |

CNN(CN)C(N)CF

| product | barrier (kcal/mol) | reaction energy (kcal/mol) | kind |
|---|---|---|---|
| C=N.CNNC(N)CF | 63.2 ± 0.6 | 22.4 ± 0.6 |  |
| C=C(N)N(CN)NC.F | 71.9 ± 0.6 | 7.8 ± 0.6 | loss of hydrogen fluoride |
| CF.CNN(C=N)CN | 113.5 ± 0.6 | 15.5 ± 0.6 | loss of fluoromethane |

COCCN(C=O)CS(C)(=O)=O

| product | barrier (kcal/mol) | reaction energy (kcal/mol) | kind |
|---|---|---|---|
| C=S(=O)(O)CN(C=O)CCOC | 67.1 ± 0.8 | 45.5 ± 0.8 | [1,3] hydrogen shift |
| C=S1(=O)CN(CCOC)C(O)O1 | 68.5 ± 0.8 | 58.5 ± 0.8 |  |
| CCOC.CS(=O)(=O)CN=C=O | 92.0 ± 0.8 | 12.3 ± 0.8 |  |
| C.CS(=O)(=O)CN(C=O)CC=O | 92.5 ± 2.2 | 5.0 ± 0.8 | loss of methane |
| C=S(C)(=O)O.COC/C=N/C=O | 100.6 ± 0.9 | 73.7 ± 0.8 |  |